Computed reactions and their energies (electronic energies, gas phase; relative to separate molecules; ±0.7 kcal/mol)

C[C:3](C#N)=[C:4]=S.F[C:1]1=C[BH:2]1 → C[C:3]1(C#N)[BH:2]C=[C:1](F)[C:4]1=S (two become one): broken C1–B2; formed C1–C4, B2–C3; energy change -60 kcal/mol

CC(C#[N:3])=[C:2]=S.FC1=C[BH:1]1 → CC(=C=[N:3][B:1]1C=C1F)[CH:2]=S (addition): broken B1–H4; formed B1–N3, H4–C2; energy change -32 kcal/mol